Calculated reaction energies (gas phase, electronic energies; products apart; ±3 kJ/mol)

reactant: C=C(C)C[C:1]1(C)NC(=N)[S:2]1
product: C=C(C)C/[C:1](C)=[NH+]/C(=N)[S-:2]
bonds: broken C1–S2
reaction energy: 54 kJ/mol

reactant: C=C(C)C[C:1]1(C)[NH:2][C:3](=N)[S:4]1
product: C=C(C)C[C:1](C)=[S:4].N=[C:3]=[NH:2]
bonds: broken C1–N2, C3–S4
reaction energy: 87 kJ/mol

reactant: C=C(C)CC1(C)S[C:2](=[NH:3])[NH:1]1
product: C=C(C)CC(C)(S[C:2]#[N:3])[NH2:1]
bonds: broken N1–C2, N3–H4; formed N1–H4
reaction energy: -17 kJ/mol